Computed reactions, easiest found (gas phase, electronic energies; reactants and products apart; closed-shell steps only)

{
 "reactant": "NCCCO",
 "reactions_kj_mol": [
  {
   "product": "C=CCO.N",
   "barrier": 294,
   "reaction_energy": 75,
   "error": 2,
   "type": "loss of ammonia"
  },
  {
   "product": "C=CCN.O",
   "barrier": 306,
   "reaction_energy": 63,
   "error": 1,
   "type": "loss of water"
  },
  {
   "product": "C1COC1.N",
   "barrier": 367,
   "reaction_energy": 120,
   "error": 2,
   "type": "loss of ammonia"
  },
  {
   "product": "C=CO.CN",
   "barrier": 370,
   "reaction_energy": 100,
   "error": 8,
   "type": "loss of methylamine"
  },
  {
   "product": "C1CNC1.O",
   "barrier": 385,
   "reaction_energy": 104,
   "error": 1,
   "type": "loss of water"
  },
  {
   "product": "NCCC=O.[H][H]",
   "barrier": 393,
   "reaction_energy": 107,
   "error": 2,
   "type": "loss of hydrogen"
  },
  {
   "product": "C=O.CCN",
   "barrier": 399,
   "reaction_energy": 89,
   "error": 2,
   "type": "loss of formaldehyde"
  },
  {
   "product": "NC1CC1.O",
   "barrier": 446,
   "reaction_energy": 82,
   "error": 2,
   "type": "loss of water"
  },
  {
   "product": "C=N.CCO",
   "barrier": 452,
   "reaction_energy": 101,
   "error": 2,
   "type": "loss of ethanol"
  },
  {
   "product": "N=CCCO.[H][H]",
   "barrier": 456,
   "reaction_energy": 122,
   "error": 2,
   "type": "loss of hydrogen"
  }
 ]
}

---

{
 "reactant": "c1ccc([C@@H]2C[C@H]2c2ccncc2)cc1",
 "reactions_kj_mol": [
  {
   "product": "C=C(Cc1ccncc1)c1ccccc1",
   "barrier": 284,
   "reaction_energy": -23,
   "error": 9
  }
 ]
}

---

{
 "reactant": "NC(Cc1ccc(C(F)(F)F)cc1)C(=O)O",
 "reactions_kj_mol": [
  {
   "product": "N[C@@H]1C[C@@]2(C=CC(C(F)(F)F)=CC2)OC1=O",
   "barrier": 282,
   "reaction_energy": 103,
   "error": 5
  }
 ]
}

---

{
 "reactant": "COC[C@@H]1C[C@H]1CC#N",
 "reactions_kj_mol": [
  {
   "product": "CO/C=C/C(C)CC#N",
   "barrier": 321,
   "reaction_energy": -46,
   "error": 9
  },
  {
   "product": "C=O.C[C@@H]1C[C@H]1CC#N",
   "barrier": 357,
   "reaction_energy": 37,
   "error": 3,
   "type": "loss of formaldehyde"
  },
  {
   "product": "COC[C@@H]1C[C@H]1C=C=N",
   "barrier": 385,
   "reaction_energy": 113,
   "error": 3
  },
  {
   "product": "COC[C@]12C[C@H]1C[C]N2",
   "barrier": 393,
   "reaction_energy": 162,
   "error": 3
  }
 ]
}

---

{
 "reactant": "CC1=C(F)C(=N)N=N1.OC1CC1=C=S",
 "reactions_kj_mol": [
  {
   "product": "Cc1[n-]n([C@@]2(C#[S+])C[C@@H]2O)c(=N)c1F",
   "barrier": 55,
   "reaction_energy": -50,
   "error": 9,
   "type": "addition"
  }
 ]
}

---

{
 "reactant": "CC[C@@]1(C)[C@H](C=S)N1C",
 "reactions_kj_mol": [
  {
   "product": "C=NC(C)(/C=C/S)CC",
   "barrier": 169,
   "reaction_energy": -40,
   "error": 3
  },
  {
   "product": "CCC1(C)C([C-]=S)[NH+]1C",
   "barrier": 259,
   "reaction_energy": 228,
   "error": 3,
   "type": "[1,3] hydrogen shift"
  },
  {
   "product": "C=C(CC)C(C=S)NC",
   "barrier": 274,
   "reaction_energy": -21,
   "error": 3
  },
  {
   "product": "C/C=C(/C)C(C=S)NC",
   "barrier": 308,
   "reaction_energy": -23,
   "error": 3
  }
 ]
}

---

{
 "reactant": "N[C@@H](Cc1ccccc1)C[C@H]1CO1",
 "reactions_kj_mol": [
  {
   "product": "NC(CCC=O)Cc1ccccc1",
   "barrier": 267,
   "reaction_energy": -85,
   "error": 9
  }
 ]
}

---

{
 "reactant": "O[C@@]1(Br)OCCS[C@@H]1F",
 "reactions_kj_mol": [
  {
   "product": "Br.O=C1OCCSC1F",
   "barrier": 100,
   "reaction_energy": 24,
   "error": 3,
   "type": "loss of hydrogen bromide"
  },
  {
   "product": "O=C(Br)C(F)SCCO",
   "barrier": 211,
   "reaction_energy": 19,
   "error": 3
  },
  {
   "product": "C=CSC(F)C(O)(O)Br",
   "barrier": 323,
   "reaction_energy": 44,
   "error": 3
  },
  {
   "product": "FC1=C(Br)OCCS1.O",
   "barrier": 342,
   "reaction_energy": 100,
   "error": 3,
   "type": "loss of water"
  }
 ]
}

---

{
 "reactant": "C=C(C)/C(N)=C/SC",
 "reactions_kj_mol": [
  {
   "product": "CSC1CC(C)=C1N",
   "barrier": 166,
   "reaction_energy": 32,
   "error": 2,
   "type": "ring closure (ring of 4)"
  },
  {
   "product": "C/[S+]=C/C([NH-])=C(C)C",
   "barrier": 266,
   "reaction_energy": 191,
   "error": 9,
   "type": "[1,4] hydrogen shift"
  },
  {
   "product": "C.C=C(C)C(=N)C=S",
   "barrier": 268,
   "reaction_energy": 84,
   "error": 2,
   "type": "loss of methane"
  },
  {
   "product": "CC(C)=C(N)C1CS1",
   "barrier": 325,
   "reaction_energy": 2,
   "error": 3
  }
 ]
}

---

{
 "reactant": "COC[C@@H]1C[C@H]1N(C)C",
 "reactions_kj_mol": [
  {
   "product": "COC/C=C/CN(C)C",
   "barrier": 290,
   "reaction_energy": -15,
   "error": 3
  },
  {
   "product": "COC/C=C(\\C)N(C)C",
   "barrier": 307,
   "reaction_energy": -35,
   "error": 9
  },
  {
   "product": "COC/C(C)=C/N(C)C",
   "barrier": 312,
   "reaction_energy": -30,
   "error": 3
  },
  {
   "product": "COC/C(C)=C\\N(C)C",
   "barrier": 323,
   "reaction_energy": -27,
   "error": 9
  }
 ]
}

---

{
 "reactant": "CN([SiH3])C(N)(F)C(=O)O",
 "reactions_kj_mol": [
  {
   "product": "CN([SiH3])C(=N)C(=O)O.F",
   "barrier": 136,
   "reaction_energy": 18,
   "error": 3,
   "type": "loss of hydrogen fluoride"
  },
  {
   "product": "CN([SiH2]O)C(N)(F)C=O",
   "barrier": 227,
   "reaction_energy": -91,
   "error": 3
  },
  {
   "product": "CN([SiH3])C1(F)NC1(O)O",
   "barrier": 260,
   "reaction_energy": 162,
   "error": 3
  }
 ]
}

---

{
 "reactant": "CSC1(C=O)CCN1C",
 "reactions_kj_mol": [
  {
   "product": "C=NCC/C(=C\\O)SC",
   "barrier": 192,
   "reaction_energy": -22,
   "error": 3
  }
 ]
}